Addition: 6 computed examples (electronic energies, gas phase; relative to separate molecules; ±0.8 kcal/mol)

(reaction energy, barrier; kcal/mol)
N/C(F)=C\S.NC(O)(O)C=S → NC(O)(O)[C@@H](S)[C@@](N)(F)C=S: -27.1, 15.6
O[C@@H]1C=C[C@H]1P.SC(Cl)C1=CC1 → O[C@H]1C(P)=C[C@H]1[C@H]1C[C@@H]1[C@@H](S)Cl: -57.3, 19.2
C=C(N)SC.N=C(O)C(N)=O → CSC(=N)CC(N)(O)C(=N)O: -7.2, 20.3
C=C=CC(=S)Br.OC/N=C/Cl → C=C=C=C(Br)SC(Cl)NCO: -2.5, 29.4
CCC(=N)[SiH3].O=C=CCCCl → CC/C([SiH3])=N/C(=O)CCCCl: -35.3, 37.5
CO/C=C(\C)Cl.NC(=O)CC=S → COCC(C)(Cl)OC(=N)CC=S: -1.5, 51.3